Lowest calculated barriers found (gas phase, no zero-point energy; reactants and products apart; closed-shell steps only; from a machine-learned potential)

product, barrier, reaction energy (eV)

CC(C)C1(NO)NSN1
CC(C)C(=N)NO.N=S	1.54 ± 0.03	0.52 ± 0.09
CC(C)C12N=S1N2.NO	2.17 ± 0.03	0.28 ± 0.03

NC/C(=C/F)OCO
C=O.NCC(=O)CF	1.67 ± 0.02	0.19 ± 0.02
C=O.NC/C(O)=C/F	2.17 ± 0.02	0.59 ± 0.02
N/C=C(/CF)OCO	2.87 ± 0.03	-0.15 ± 0.02
OCOC1(CF)CN1	3.39 ± 0.03	0.26 ± 0.02

CC1=C(Cl)CC[SiH2]1
CC#CCC[SiH2]Cl	2.98 ± 0.02	0.02 ± 0.02
C[C@@H]1[Si@H]2CC[C@@]12Cl	3.12 ± 0.09	1.89 ± 0.02
C[C@@]12[SiH2]C[C@@H]1[C@H]2Cl	3.55 ± 0.09	1.32 ± 0.02
C/C=C(/Cl)C(C)=[SiH2]	4.37 ± 0.02	1.95 ± 0.02

CC/N=N/C(C=N)OC
C#N.CCN/N=C/OC	1.38 ± 0.03	0.11 ± 0.03
C=O.CCN/N=C/C=N	1.99 ± 0.03	0.23 ± 0.03
CCN/N=C(\C=N)OC	2.48 ± 0.03	-0.49 ± 0.03
CC/N=N/C(=C\N)OC	2.73 ± 0.03	-0.19 ± 0.03

N=C1CCC1N.O=C(F)/N=C/F
N[C@@H]1CC/C1=[NH+]/[C@H](F)/N=C(\[O-])F	-0.03 ± 0.04	-0.30 ± 0.04

C=CCC(C)=N.Oc1cc[nH]c1
CC(=N)C[C@@H](C)[C@@H]1NC=CC1=O	1.15 ± 0.04	-1.23 ± 0.04
CC(=N)/C=C/C[C@@H]1NC=C[C@H]1O	2.03 ± 0.04	-0.31 ± 0.04

C=C1NCC(Br)(CN=C=O)S1
O=C1CC2=NCC(Br)(CN1)S2	2.13 ± 0.04	0.21 ± 0.03
CC(=S)NC/C(Br)=C\N=C=O	2.66 ± 0.03	-0.03 ± 0.03
CC1=NCC(Br)(CN=C=O)S1	2.69 ± 0.03	-0.57 ± 0.03
C=C1N[C@@H]2C(O)=NC[C@]2(Br)S1	3.59 ± 0.04	0.00 ± 0.03
O=C1C[C@@H]2NC[C@@](Br)(C=N1)S2	3.75 ± 0.03	3.08 ± 0.03

COC(C)(COS)SC
CO.CS/C(C)=C/OS	2.97 ± 0.03	0.71 ± 0.03
C=C(COS)SC.CO	3.22 ± 0.03	0.88 ± 0.03

CCC(C)C/N=N/C
C/C=C/C.C=NNC	2.28 ± 0.02	1.09 ± 0.02
CNN1CCC(C)C1	2.83 ± 0.09	0.01 ± 0.02
C=NNCC(C)CC	2.86 ± 0.02	0.12 ± 0.02

NCC(=S)OCl.O=C1C[SiH2]1
NCC(S)(OCl)OC1=C[SiH2]1	1.11 ± 0.03	-0.51 ± 0.03

C=CN1C(=C=S)C1(C)CC
CC/C(C)=C1\[C]SCC=N1	1.14 ± 0.09	-0.52 ± 0.03
C=C[N-]/C(C#[S+])=C(\C)CC	1.25 ± 0.09	0.35 ± 0.03
C=C(CC)C(=C=S)/N=C\C	1.30 ± 0.03	-1.12 ± 0.03
CC/C(C)=C1\N=CCC1=S	1.34 ± 0.03	-2.38 ± 0.03
CC/C(C)=C1/N=CCC1=S	1.36 ± 0.03	-2.39 ± 0.03
C=C[N-]/C(C#[S+])=C(/C)CC	1.40 ± 0.10	0.36 ± 0.03
C=C=NC(C)(C#CS)CC	1.92 ± 0.03	-0.21 ± 0.03

N[C@@]1(F)OC[C@@H]2NC[C@@H]21
F.N=C1OC[C@@H]2NC[C@H]12	1.57 ± 0.03	0.49 ± 0.03
N=C(F)[C@H]1CN[C@H]1CO	2.62 ± 0.03	0.40 ± 0.03
NC(=O)[C@H]1CN[C@H]1CF	2.87 ± 0.03	-0.26 ± 0.03
NC[C@H]1C=CO[C@@]1(N)F	3.10 ± 0.03	-0.38 ± 0.03